Calculated reactions and barriers (gas phase, no zero-point energy; relative to separate molecules; products apart, ions in contact; closed-shell steps only)

reactant: C/[O+]=C(/CB(O)O)[O:1][CH2:2][O:3][CH3:4]
product: C/[O+]=C(/CB(O)O)[O:1][CH3:4].[CH2:2]=[O:3]
bonds: broken O1–C2, O3–C4; formed O1–C4
reaction energy: 0.60 ± 0.03 eV
barrier: 2.73 ± 0.04 eV

reactant: CC1=[N:1][O:2][CH2:3]CC1=O
product: CC(C(=O)C[CH:3]=[O:2])=[NH:1]
bonds: broken N1–O2, C3–H4; formed N1–H4
reaction energy: -1.14 ± 0.02 eV
barrier: 2.33 ± 0.09 eV

reactant: CC1=N[O:1][CH2:2][CH2:3]C1=O
product: C/C(=N/[OH:1])C(=O)[CH:3]=[CH2:2]
bonds: broken O1–C2, C3–H4; formed O1–H4
reaction energy: 0.49 ± 0.02 eV
barrier: 2.75 ± 0.02 eV

reactant: CC1=N[O:1]C[CH2:2]C1=O
product: CC1=N[OH+:1]C[CH:2]=C1[O-]
bonds: broken C2–H3; formed O1–H3
reaction energy: 2.48 ± 0.02 eV
barrier: 2.76 ± 0.02 eV

reactant: CC1=N[O:1][CH2:2][CH2:3][C:4]1=O
product: CC(N=[O:1])=[C:4]=O.[CH2:2]=[CH2:3]
bonds: broken O1–C2, C3–C4
reaction energy: 2.17 ± 0.02 eV
barrier: 2.90 ± 0.03 eV

reactant: CC1=NOC[CH2:1]C1=[O:2]
product: CC1=NOC[CH:1]=C1[OH:2]
bonds: broken C1–H3; formed O2–H3
reaction energy: 0.44 ± 0.02 eV
barrier: 3.08 ± 0.02 eV

reactant: C[C:1]1=N[O:2][CH2:3][CH2:4]C1=O
product: C[CH:1](N=[O:2])C(=O)[CH:4]=[CH2:3]
bonds: broken O2–C3, C4–H5; formed C1–H5
reaction energy: 1.19 ± 0.02 eV
barrier: 3.96 ± 0.02 eV

reactant: CCC1=[CH:1][CH:2]1S.CN[SiH2][C:3]#[N:4]
product: CCC1=[C:2](S)[CH:1]1[C:3]([SiH2]NC)=[NH:4]
bonds: broken C2–H5; formed C1–C3, H5–N4
reaction energy: -0.07 ± 0.03 eV
barrier: 1.62 ± 0.03 eV

reactant: CCC1=[CH:1][CH:2]1S.C[NH:3][SiH2]C#N
product: CC/C([CH2:1][N:3](C)[SiH2]C#N)=[CH:2]\S
bonds: broken C1–C2, N3–H4; formed C1–N3, C1–H4
reaction energy: -2.09 ± 0.03 eV
barrier: 1.62 ± 0.03 eV